Computed reactant, transition state and product (gas phase, no zero-point energy; machine-learned potential, ±0.7 kcal/mol)

CC1=NN2[C@@H](C)[C@]12O → CC1=C(O)C(C)N=N1 (ring opening)

16
reactant, positions in Å
C 2.05 -1.67 0.12
C 0.80 -1.03 -0.33
N 0.34 -0.90 -1.53
N -0.94 -0.25 -1.04
C -0.45 1.03 -0.47
C -1.52 1.99 -0.05
C -0.28 -0.23 0.31
O -0.91 -0.42 1.51
H 2.60 -2.05 -0.74
H 1.84 -2.50 0.80
H 2.68 -0.96 0.66
H 0.42 1.44 -0.95
H -1.85 2.58 -0.90
H -2.38 1.45 0.36
H -1.14 2.66 0.72
H -1.33 -1.28 1.50

16
transition state, 27.6 kcal/mol above the reactant
C 1.75 -1.92 0.12
C 0.72 -0.97 -0.36
N 0.42 -0.78 -1.62
N -0.79 -0.00 -1.52
C -0.48 1.05 -0.55
C -1.70 1.84 -0.15
C -0.04 -0.01 0.41
O -0.20 0.09 1.74
H 2.28 -2.34 -0.72
H 1.29 -2.74 0.68
H 2.47 -1.43 0.78
H 0.34 1.70 -0.87
H -2.02 2.49 -0.97
H -2.52 1.17 0.11
H -1.48 2.47 0.72
H -0.14 -0.78 2.15

16
product, -37.8 kcal/mol relative to the reactant
C 1.33 -2.11 0.19
C 0.63 -0.88 -0.26
N 0.09 -0.81 -1.58
N -0.47 0.29 -1.79
C -0.39 1.14 -0.59
C -1.78 1.54 -0.12
C 0.36 0.28 0.36
O 0.63 0.71 1.61
H 2.20 -2.31 -0.43
H 0.67 -2.97 0.14
H 1.68 -2.01 1.22
H 0.19 2.02 -0.86
H -2.26 2.15 -0.88
H -2.39 0.66 0.07
H -1.70 2.12 0.80
H 1.13 0.04 2.08

Bond lengths, start to saddle to product (Å; atoms in order): N4-C7 1.50, 2.07, 2.31


CN1C=N/C(=C\O)C1(C)F → CN1C=[NH+]/C(=C\[O-])C1(C)F ([1,4] hydrogen shift)

19
reactant, positions in Å
C 2.17 0.87 0.59
N 0.86 0.25 0.64
C 0.07 0.22 1.76
N -1.18 -0.06 1.57
C -1.29 -0.20 0.17
C -2.42 -0.62 -0.40
O -3.52 -0.92 0.32
C -0.00 0.19 -0.50
C 0.50 -0.67 -1.63
F -0.12 1.50 -1.03
H 2.84 0.28 -0.04
H 2.58 0.90 1.59
H 2.11 1.88 0.19
H 0.50 0.40 2.74
H -2.55 -0.75 -1.46
H -3.29 -0.76 1.25
H 0.66 -1.69 -1.28
H 1.43 -0.27 -2.03
H -0.24 -0.69 -2.44

19
transition state, 24.9 kcal/mol above the reactant
C 2.09 0.78 0.69
N 0.74 0.26 0.64
C -0.10 0.18 1.71
N -1.31 -0.10 1.34
C -1.33 -0.22 -0.06
C -2.57 -0.69 -0.41
O -3.37 -0.91 0.58
C -0.03 0.22 -0.59
C 0.60 -0.58 -1.71
F -0.09 1.56 -1.09
H 2.75 0.15 0.10
H 2.43 0.76 1.72
H 2.13 1.80 0.31
H 0.24 0.31 2.72
H -2.89 -0.88 -1.43
H -2.41 -0.49 1.51
H 0.78 -1.60 -1.40
H 1.53 -0.11 -2.03
H -0.08 -0.58 -2.56

19
product, 14.3 kcal/mol relative to the reactant
C 2.09 0.73 0.66
N 0.72 0.25 0.66
C -0.07 0.21 1.76
N -1.28 -0.10 1.40
C -1.36 -0.28 0.02
C -2.57 -0.72 -0.53
O -3.57 -0.99 0.15
C -0.09 0.18 -0.53
C 0.52 -0.57 -1.69
F -0.17 1.56 -1.02
H 2.71 0.06 0.07
H 2.46 0.74 1.68
H 2.14 1.73 0.24
H 0.27 0.38 2.76
H -2.60 -0.82 -1.63
H -2.08 -0.27 1.99
H 0.74 -1.59 -1.41
H 1.43 -0.07 -2.04
H -0.19 -0.57 -2.51

Bond lengths, start to saddle to product (Å; atoms in order): O7-H16 0.97, 1.40, 2.47; N4-H16 2.25, 1.18, 1.01